Computed activation energies (gas phase, no zero-point energy; closed-shell steps only)

product, barrier (kcal/mol)

Start: C=C(F)CC1(CCl)CC1
C=CC(CCl)CC(=C)F	69.0 ± 0.6
C=C(C)F.ClCC1=CC1	74.5 ± 0.6
C=C(F)C/C(=C\Cl)CC	75.8 ± 2.1
C#CCC1(CCl)CC1.F	77.0 ± 0.6  (loss of hydrogen fluoride)
C=C=CC1(CCl)CC1.F	77.3 ± 0.6  (loss of hydrogen fluoride)
C=C(F)/C=C(\CC)CCl	78.1 ± 2.1


Start: C[C@H]1CC(=N)C[C@@H]1O
C=C(N)CC(C)C=O	47.4 ± 0.6
CC1=CCC(=N)C1.O	71.9 ± 0.6  (loss of water)
C[C@H]1C[C@]2(N)C[C@]12O	83.8 ± 0.6
CCCC(=N)CC=O	87.1 ± 0.6
CC(=N)CC(C)C=O	87.2 ± 0.6
C[C@@H](CC#N)[C@H](C)O	93.4 ± 0.7
CC(C)C(O)CC#N	94.7 ± 0.6
C[C@H]1CC(=N)O[C@H]1C	105.7 ± 0.6


Start: NC(=O)C1=C(N)C(BP)=CC1
N=C1C(BP)=CC/C1=C(\N)O	13.9 ± 0.8  ([1,5] hydrogen shift)
NC(=O)C1C=CC(BP)=C1N	35.3 ± 0.8  ([1,5] hydrogen shift)
N=C(O)C1=C(N)C(BP)=CC1	44.1 ± 0.8  ([1,3] hydrogen shift)
N=C(O)C1CC=C(BP)C1=N	65.9 ± 0.8


Start: B[C@@]12C[C@@H]1C2
BC(=C)C=C	37.9 ± 0.4